Calculated reactions, lowest barriers found (gas phase, no zero-point energy; reactants and products apart; closed-shell steps only; ±0.6 kcal/mol)

{"reactant": "C/C=C/C(=O)OC.O=CO", "reactions_kcal_mol": [{"product": "COC(=O)CC(C)OC=O", "barrier": 30.1, "reaction_energy": -14.8, "type": "addition"}, {"product": "C=CC(C(=O)OC)C(O)O", "barrier": 40.1, "reaction_energy": 2.7, "type": "addition"}, {"product": "CCC(OC=O)C(=O)OC", "barrier": 43.1, "reaction_energy": -11.8, "type": "addition"}, {"product": "CO/C(O)=C/C(C)C(=O)O", "barrier": 51.0, "reaction_energy": -1.1, "type": "addition"}, {"product": "C=CC(OCO)C(=O)OC", "barrier": 60.1, "reaction_energy": 16.6, "type": "addition"}]}


{"reactant": "COC(C)COCN", "reactions_kcal_mol": [{"product": "CN.COC(C)C=O", "barrier": 68.2, "reaction_energy": 10.6, "type": "loss of methylamine"}, {"product": "C/C=C/OCN.CO", "barrier": 71.6, "reaction_energy": 13.2, "type": "loss of methanol"}, {"product": "COC(C)(C)OCN", "barrier": 83.0, "reaction_energy": -7.3}]}


{"reactant": "C/C=C/C1CO1.NN", "reactions_kcal_mol": [{"product": "C[C@@H](C[C@H]1CO1)NN", "barrier": 45.6, "reaction_energy": -20.6, "type": "addition"}, {"product": "C/C=C/C(O)CNN", "barrier": 51.0, "reaction_energy": -32.9}]}


{"reactant": "C=C/C=C\\CN.c1c[nH]cn1", "reactions_kcal_mol": [{"product": "NC[C@@H]1C=CC[C@@H]2N=CN[C@@H]21", "barrier": 32.5, "reaction_energy": -23.8, "type": "[4+2] cycloaddition"}]}